Isomers, calculated energies in kcal/mol (electronic energies, gas phase; best shapes found; machine-learned potential, ±0.7 kcal/mol)

C#CC1(N)OC(S)=CO[SiH2]1 < C#C[C@]1([SiH3])N[C@@H](O)C(=S)O1 < C#CC(N)([SiH3])OC(=S)C=O
0.0, 22.5, 33.1

NNC(C=O)C(=O)N=C=O < O=C=N/C(O)=N/N/C=C\O < O=C=N[C@]1(O)NN[C@@H]1C=O
0.0, 3.6, 15.5